Computed reactions, easiest found (gas phase, no zero-point energy; products apart; ±0.5 kcal/mol)

Reactions of O[C]C1=CC1C=S
  OC#C/C=C\C=S   Ea = 8.1 kcal/mol, reaction energy -54.5 kcal/mol  (ring opening)
  C#CCC=S.[C-]#[O+]   Ea = 32.3 kcal/mol, reaction energy -61.7 kcal/mol  (loss of carbon monoxide)
  O=C=C=CCC=S   Ea = 32.3 kcal/mol, reaction energy -61.8 kcal/mol
  O=C=C1CC1C=S   Ea = 39.7 kcal/mol, reaction energy -63.0 kcal/mol  ([1,4] hydrogen shift)